Computed reactant, transition state and product (gas phase, no zero-point energy; ±0.03 eV)

CN1[C@@H]2OC[C@@]21Br → C/N=C1\COC1Br

13
reactant, positions in Å
C 1.500 -0.085 0.795
N 0.421 0.844 0.491
C -0.961 0.490 0.683
O -1.220 -0.893 0.472
C -0.756 -0.787 -0.904
C -0.398 0.677 -0.673
Br -0.497 2.005 -2.011
H 2.278 0.025 0.043
H 1.916 0.181 1.764
H 1.166 -1.123 0.828
H -1.605 1.041 1.350
H -1.588 -0.920 -1.589
H 0.062 -1.470 -1.130

13
transition state, 1.33 eV above the reactant
C 1.886 0.102 0.360
N 0.645 0.779 0.673
C -1.513 0.408 0.761
O -1.963 -0.767 0.423
C -0.858 -0.906 -0.593
C -0.391 0.507 -0.124
Br -0.699 1.797 -1.881
H 2.256 0.476 -0.601
H 2.621 0.321 1.128
H 1.781 -0.985 0.279
H -1.923 0.991 1.573
H -1.289 -0.995 -1.581
H -0.233 -1.742 -0.298

13
product, -0.94 eV relative to the reactant
C 2.094 0.043 0.191
N 0.894 0.830 0.414
C -1.629 0.759 0.266
O -2.097 -0.527 -0.089
C -0.760 -1.046 -0.323
C -0.205 0.285 0.160
Br -2.075 2.124 -1.056
H 2.714 0.561 -0.538
H 2.657 -0.007 1.122
H 1.896 -0.972 -0.163
H -2.018 1.126 1.209
H -0.595 -1.277 -1.375
H -0.554 -1.913 0.302

Changing bonds at start, saddle and product (Å; atoms numbered as listed): N2-C3 1.44, 2.19, 2.53; C6-Br7 1.89, 2.20, 2.89; C3-Br7 3.13, 3.09, 1.95


CC(=O)/C(CC(N)=O)=N/O → CC(=O)C1=NOC(N)(O)C1

18
reactant, positions in Å
C -0.465 -0.417 -0.255
C -0.277 -0.285 1.229
N -1.530 -0.116 -0.913
O -2.551 0.466 -0.217
C 0.679 -0.929 -1.063
C 0.463 -1.201 -2.523
O 1.756 -1.081 -0.519
C -0.101 1.170 1.592
N 1.155 1.572 1.861
O -1.066 1.923 1.605
H -1.174 -0.640 1.736
H 0.579 -0.886 1.522
H -2.187 0.941 0.562
H 0.247 -0.267 -3.038
H 1.361 -1.656 -2.929
H -0.400 -1.846 -2.667
H 1.929 0.958 1.687
H 1.325 2.554 1.983

18
transition state, 1.45 eV above the reactant
C -0.097 -0.361 -0.453
C 0.538 0.037 0.848
N -1.320 -0.040 -0.748
O -1.933 0.675 0.183
C 0.703 -1.140 -1.407
C 0.056 -1.573 -2.693
O 1.861 -1.417 -1.134
C -0.065 1.239 1.476
N -0.088 1.338 2.786
O -0.337 2.333 0.813
H 0.539 -0.793 1.558
H 1.585 0.278 0.642
H -1.085 1.956 0.215
H -0.281 -0.701 -3.251
H 0.777 -2.141 -3.272
H -0.828 -2.172 -2.485
H 0.180 0.569 3.371
H -0.462 2.175 3.200

18
product, 0.36 eV relative to the reactant
C 0.130 -0.351 -0.413
C 0.791 0.278 0.762
N -1.119 -0.062 -0.526
O -1.489 0.795 0.490
C 0.779 -1.277 -1.370
C -0.049 -1.834 -2.491
O 1.952 -1.550 -1.209
C -0.297 1.232 1.250
N -0.508 1.194 2.644
O -0.080 2.564 0.919
H 1.047 -0.468 1.514
H 1.698 0.820 0.508
H -0.337 2.682 0.001
H -0.417 -1.024 -3.120
H 0.562 -2.516 -3.074
H -0.923 -2.348 -2.093
H -0.767 0.269 2.953
H -1.228 1.855 2.906

Changing bonds at start, saddle and product (Å; atoms numbered as listed): O4-H13 0.98, 1.54, 2.26; O4-C8 3.13, 2.34, 1.48; O10-H13 1.82, 1.03, 0.96